Calculated barriers for different R in [R]C(C=C)OCC=C (loss of propene) (gas phase, no zero-point energy; products apart; lowest routes found; machine-learned potential, ±0.6 kcal/mol)

R = fluoro: C=CCOC(F)C=C → C=CC.C=CC(=O)F

| R | barrier relative to R = H (kcal/mol) | reaction energy (kcal/mol) |
|---|---|---|
| methoxycarbonyl | -3.7 | 1.4 |
| silyl | -2.3 | 1.2 |
| bromo | -1.8 | -3.9 |
| cyano | -1.7 | 0.9 |
| 4-pyridyl | -1.6 | -1.7 |
| carboxy | -1.5 | -1.1 |
| phenyl | -1.1 | -3.1 |
| methylsulfinyl | -0.9 | -0.1 |
| trifluoromethyl | -0.8 | 4.3 |
| fluoro | -0.6 | -9.7 |
| fluoromethyl | -0.5 | -0.6 |
| dihydroxyboryl | -0.3 | 0.4 |
| vinyl | -0.1 | -3.9 |
| methylthio | 0.0 | -9.3 |
| hydroxy | 0.0 | -16.3 |
| H | 0.0 | -1.4 |
| 2-thienyl | 0.1 | -6.2 |
| carbamoyl | 0.3 | -0.9 |
| methoxymethyl | 0.6 | -1.4 |
| acetamido | 0.8 | -7.7 |
| trifluoromethoxy | 0.8 | -8.5 |
| methyl | 0.9 | -3.1 |
| ethyl | 1.0 | -3.3 |
| hydroxymethyl | 1.1 | -3.5 |
| isopropenyl | 1.4 | -3.9 |
| amino | 1.5 | -16.5 |
| cyclopropyl | 1.7 | -5.3 |
| aminomethyl | 2.1 | -2.0 |
| carboxymethyl | 2.4 | -0.5 |
| dimethylphosphino | 2.7 | -0.6 |
| chloromethyl | 2.8 | -0.7 |
| cyclobutyl | 2.8 | -2.7 |
| difluoromethyl | 2.9 | 2.7 |
| cyanomethyl | 3.0 | 0.8 |
| 2-hydroxyethyl | 5.2 | -4.5 |
(R = H: 43.6 kcal/mol)